Computed reactant, transition state and product (gas phase, electronic energies; machine-learned potential, ±0.03 eV)

NC(CBr)P1CCSC1 → [Br-].[NH2+]=CCP1CCSC1 (loss of bromide)

Reactant (Å):
N -1.09 0.67 -1.35
C -1.41 0.24 0.01
C -2.29 -0.98 -0.04
Br -4.03 -0.58 -0.84
P 0.09 -0.24 1.03
C 1.24 1.18 0.73
C 2.62 0.59 0.95
S 2.76 -0.95 -0.02
C 0.98 -1.34 -0.15
H -0.66 1.58 -1.34
H -1.94 0.75 -1.88
H -1.92 1.01 0.60
H -1.86 -1.76 -0.66
H -2.51 -1.36 0.95
H 1.04 1.98 1.44
H 1.15 1.55 -0.29
H 3.40 1.26 0.59
H 2.80 0.37 2.00
H 0.64 -1.18 -1.17
H 0.84 -2.38 0.14

Transition state (Å), 1.63 eV above it:
N -1.10 0.80 -1.41
C -1.47 0.59 -0.13
C -1.97 -0.65 0.26
Br -4.01 -0.69 -1.39
P 0.10 -0.55 1.17
C 1.17 0.96 0.93
C 2.59 0.40 1.00
S 2.70 -1.08 -0.06
C 0.92 -1.41 -0.23
H -0.95 1.75 -1.70
H -1.65 0.24 -2.06
H -1.58 1.45 0.52
H -1.80 -1.53 -0.33
H -2.54 -0.74 1.17
H 0.99 1.70 1.71
H 1.01 1.40 -0.05
H 3.31 1.13 0.63
H 2.85 0.13 2.03
H 0.55 -1.03 -1.18
H 0.75 -2.48 -0.16

Product (Å), at 0.13 eV:
N -1.70 0.86 -1.52
C -1.55 1.03 -0.26
C -1.63 -0.07 0.70
Br -2.38 -1.98 -2.21
P 0.06 -0.80 1.12
C 1.17 0.67 1.24
C 2.56 0.09 1.08
S 2.55 -1.12 -0.30
C 0.75 -1.26 -0.52
H -1.60 1.64 -2.15
H -1.96 -0.15 -1.90
H -1.31 2.03 0.09
H -2.21 -0.90 0.29
H -2.04 0.27 1.64
H 1.06 1.17 2.21
H 0.99 1.40 0.45
H 3.29 0.86 0.85
H 2.88 -0.42 1.99
H 0.41 -0.63 -1.34
H 0.51 -2.29 -0.76

Changing bonds at start, saddle and product (Å; atoms numbered as listed): C2–P5 1.87, 2.34, 2.80; C3–Br4 1.96, 2.62, 3.56; C3–P5 2.71, 2.27, 1.88